Computed reactant, transition state and product (electronic energies, gas phase; from a machine-learned potential, ±0.6 kcal/mol)

C/C=C(\SN)C(C)Cl → C=CC(=S)C(C)Cl.N (loss of ammonia)

Reactant (Å):
C 1.59 -0.74 1.74
C 1.20 -0.62 0.31
C 0.11 0.01 -0.16
S -1.09 0.75 0.91
N -1.55 -0.60 1.85
C -0.16 0.09 -1.63
C -0.42 1.50 -2.13
Cl -1.59 -0.94 -2.04
H 1.24 -1.69 2.15
H 1.15 0.06 2.33
H 2.67 -0.71 1.85
H 1.84 -1.11 -0.42
H -2.51 -0.86 1.64
H -1.47 -0.39 2.83
H 0.67 -0.36 -2.17
H -1.27 1.93 -1.61
H 0.46 2.11 -1.95
H -0.64 1.49 -3.20

Transition state (Å), 43 kcal/mol above it:
C 1.58 -0.81 1.72
C 1.36 -0.51 0.37
C 0.39 0.37 -0.11
S -0.72 0.96 1.07
N -1.08 -0.65 1.77
C -0.08 0.26 -1.51
C -0.65 1.52 -2.12
Cl -1.42 -1.05 -1.62
H 0.07 -1.07 1.87
H 1.43 -0.01 2.44
H 2.35 -1.52 1.96
H 1.82 -1.16 -0.37
H -1.64 -1.17 1.10
H -1.53 -0.59 2.67
H 0.71 -0.15 -2.12
H -1.48 1.89 -1.53
H 0.13 2.28 -2.16
H -1.01 1.33 -3.13

Product (Å), at 5 kcal/mol:
C 2.09 -0.58 1.55
C 1.61 -0.45 0.31
C 0.62 0.56 -0.10
S 0.12 1.77 0.85
N -1.81 -0.98 2.05
C 0.09 0.38 -1.51
C -0.82 1.45 -2.05
Cl -0.78 -1.21 -1.54
H -0.84 -1.26 2.15
H 1.75 0.08 2.33
H 2.82 -1.34 1.78
H 1.93 -1.13 -0.47
H -2.04 -1.10 1.08
H -2.36 -1.65 2.58
H 0.95 0.22 -2.17
H -1.68 1.58 -1.40
H -0.27 2.40 -2.08
H -1.14 1.19 -3.05

Changing bonds at start, saddle and product (Å; atoms numbered as listed): C1–H9 1.09, 1.54, 3.06; S4–N5 1.71, 1.79, 3.57; N5–H9 3.01, 1.22, 1.01